Addition, calculated barrier and reaction energy (gas phase, no zero-point energy; relative to separate molecules; closed-shell steps only; from a machine-learned potential, ±0.8 kcal/mol)

barrier, reaction energy in kcal/mol
CSC(O)C=S.S=C1CC1CBr>>CS[C@@H](O)[C@@H](S)SC1=C[C@H]1CBr  29.6  -7.0
C=C(Cl)CNC.NC(N)CS>>CNC[C@@](C)(Cl)N[C@@H](N)CS  55.7  -19.6
C/C=C(\O)NC.O=C1CSC1Cl>>CNC(=O)[C@@H](C)[C@]1(O)CS[C@H]1Cl  -0.9  -43.4
CNN(C)C=O.N/C=C(\F)CO>>CNN(C)COC(F)(C=N)CO  60.6  6.5
C/C(O)=C1\NO1.N=CC(=O)SN>>CC(=O)[C@@]1([C@@H](N)C(=O)SN)NO1  6.4  -47.2